Easiest reactions found, calculated (gas phase, electronic energies; relative to the pair in contact; products in contact; from a machine-learned potential, ±0.6 kcal/mol)

reaction, barrier, reaction energy (kcal/mol)
[N-]=[N+]=CCN.[N-]=[N+]=[N-]>>N#N.[N-]=N/N=C\CN  38  -1
[N-]=[N+]=CCN.[N-]=[N+]=[N-]>>N#N.[N-]=[N+]=CCN[NH-]  73  21
N#CC=[N+]=[N-].[BH4-]>>B.N#C[CH-]N=N  10  4
N#CC=[N+]=[N-].[BH4-]>>[BH3-]N/N=C\C#N  21  -43
N#CC=[N+]=[N-].[BH4-]>>[BH3-]C(C#N)[NH+]=[N-]  38  -13
N#CC=[N+]=[N-].[BH4-]>>[H][H].[N-]=C=C[N+]1=N[BH2-]1  47  -11
N#CC=[N+]=[N-].[BH4-]>>BN=C=CN=[N-].[H][H]  75  20
[BH4-].[N-]=[N+]=Cc1ccc(Cl)cc1>>[BH3-]N/N=C/c1ccc(Cl)cc1  16  -41
[BH4-].[N-]=[N+]=Cc1ccc(Cl)cc1>>B.[NH-]/N=C/c1ccc(Cl)cc1  16  10
[BH4-].[N-]=[N+]=Cc1ccc(Cl)cc1>>N#N.[BH3-]Cc1ccc(Cl)cc1  34  -66
[BH4-].[N-]=[N+]=Cc1ccc(Cl)cc1>>[BH3-]C1C=C(C=[N+]=[N-])CC=C1Cl  49  6
COC(=O)C=[N+]=[N-].[Br-]>>COC([O-])=C=[N+]=N.[Br-]  43  26
COC(=O)C=[N+]=[N-].[Br-]>>CBr.[N-]=[N+]=CC(=O)[O-]  67  15
COC(=O)C=[N+]=[N-].[Br-]>>C=O.[N-]=[NH+]/C=C(\[O-])Br  88  54
CCC=[N+]=[N-].[Cl-]>>CC[CH-]Cl.N#N  36  13
C=[N+]=[N-].[Cl-]>>N#N.[CH2-]Cl  30  10
C=[N+]=[N-].[Cl-]>>C#[N+][NH-].[Cl-]  40  15